Loss of methylamine, calculated (gas phase, electronic energies; products apart; closed-shell steps only; from a machine-learned potential, ±0.6 kcal/mol)

reaction energy, barrier in kcal/mol
- C=C([SiH2]C)N(O)NC → C=C(N=O)[SiH2]C.CN: 13.3, 40.3
- C/C=N\[C@H](CN)[C@@H](F)Cl → C=C/N=C\C(F)Cl.CN: 29.0, 71.3
- CNC(C)C#N → C=CC#N.CN: 20.8, 71.3
- CC[C@](O)(CN)[C@@H](N)OC[SiH3] → CCC(=O)C(N)OC[SiH3].CN: 16.3, 93.0